Easiest reactions found, calculated (gas phase, electronic energies; relative to separate molecules; machine-learned potential, ±0.03 eV)

Start: CS(=O)(=O)c1ccc[nH]1.Cl
→ CS(=O)(=O)[C@@H]1NC=C[C@H]1Cl: barrier 1.32 eV; ΔE 0.29 eV  (addition)